Calculated reactions and barriers (gas phase, electronic energies; relative to separate molecules; closed-shell steps only; machine-learned potential)

C1CC(C[NH2:1])C1.CO[CH:3]=[CH2:2] → CO[CH:3]([NH:1]CC1CCC1)[CH3:2] (addition): broken N1–H4; formed N1–C3, H4–C2; barrier 53.4 ± 0.7 kcal/mol; ΔE = -20.4 ± 0.7 kcal/mol

C1CC(C[NH2:1])C1.CO[CH:3]=[CH2:2] → CO[CH2:3][CH2:2][NH:1]CC1CCC1 (addition): broken N1–H4; formed N1–C2, H4–C3; barrier 58.6 ± 0.7 kcal/mol; ΔE = -14.4 ± 0.7 kcal/mol

CO[CH:4]=[CH2:3].NCC1C[CH2:2][CH2:1]1 → CO[C@H:4]1[CH2:1][C@H](CN)C[CH2:2][CH2:3]1 (two become one): broken C1–C2; formed C1–C4, C2–C3; barrier 77.7 ± 2.1 kcal/mol; ΔE = -47.5 ± 0.7 kcal/mol

CO[CH:3]=[CH2:2].O=C(O)CC[NH2:1] → CO[CH:3]([NH:1]CCC(=O)O)[CH3:2] (addition): broken N1–H4; formed N1–C3, H4–C2; barrier 55.4 ± 0.7 kcal/mol; ΔE = -20.1 ± 0.7 kcal/mol

CO[CH:3]=[CH2:2].NC[SH:1] → CO[CH:3]([S:1]CN)[CH3:2] (addition): broken S1–H4; formed S1–C3, H4–C2; barrier 39.7 ± 0.5 kcal/mol; ΔE = -22.2 ± 0.5 kcal/mol

CO[CH:3]=[CH2:2].SC[NH2:1] → CO[CH:3]([NH:1]CS)[CH3:2] (addition): broken N1–H4; formed N1–C3, H4–C2; barrier 57.8 ± 0.5 kcal/mol; ΔE = -20.6 ± 0.5 kcal/mol

CO[CH:4]=[CH2:3].N[CH2:1]c1scc[cH:2]1 → CO[C@@H:4]([C@H:2]1C=CS/C1=[CH:1]/N)[CH3:3] (addition): broken C1–H5; formed C2–C4, H5–C3; barrier 42.6 ± 0.8 kcal/mol; ΔE = -10.6 ± 0.8 kcal/mol

COC=[CH2:3].NC[c:1]1cc[cH:2]s1 → CO/C=[CH:3]\[C:1]1(CN)C=C[CH2:2]S1 (addition): broken C3–H4; formed C1–C3, C2–H4; barrier 61.8 ± 0.8 kcal/mol; ΔE = -1.9 ± 0.8 kcal/mol

CO[CH:4]=[CH2:3].NC[c:1]1c[cH:2]cs1 → CO[C@@H:4]([C@:1]1(CN)C=[C:2]=CS1)[CH3:3] (addition): broken C2–H5; formed C1–C4, H5–C3; barrier 86.3 ± 0.8 kcal/mol; ΔE = 52.5 ± 2.1 kcal/mol